Easiest reactions found, calculated (gas phase, electronic energies; products apart)

# CN(C)CC(=O)NCCN
  CN(C)CC1(O)NCCN1   reaction energy 47 ± 3 kJ/mol, Ea = 205 ± 3 kJ/mol
  CN(C)C/C(O)=N\CCN   reaction energy 69 ± 3 kJ/mol, Ea = 214 ± 3 kJ/mol
  CN(C)CC(=O)N[CH-]C[NH3+]   reaction energy 216 ± 3 kJ/mol, Ea = 260 ± 3 kJ/mol
  CN(C)/C=C(\[O-])[NH2+]CCN   reaction energy 184 ± 3 kJ/mol, Ea = 330 ± 3 kJ/mol
  CN(C)C.O=C1NCCN1   reaction energy 12 ± 3 kJ/mol, Ea = 369 ± 3 kJ/mol
  CN(C)C.NCCN=C=O   reaction energy 83 ± 3 kJ/mol, Ea = 389 ± 3 kJ/mol
  C=NC(=O)CN(C)C.CN   reaction energy 160 ± 3 kJ/mol, Ea = 503 ± 3 kJ/mol
# C#CC(C)(OCC)SC
  C=C=C(C)OCC.C=S   reaction energy 95 ± 3 kJ/mol, Ea = 158 ± 3 kJ/mol
  C=C=C(C)SC.CC=O   reaction energy 4 ± 3 kJ/mol, Ea = 190 ± 3 kJ/mol
  CCOC=C=C(C)SC   reaction energy -13 ± 3 kJ/mol, Ea = 266 ± 3 kJ/mol
# CP(C)CC(=O)NCCF
  CP(C)C/C(O)=N\CCF   reaction energy 58 ± 3 kJ/mol, Ea = 217 ± 3 kJ/mol
  C=C(O)NCCF.C=PC   reaction energy 235 ± 3 kJ/mol, Ea = 248 ± 3 kJ/mol
  CP(C)/C=C(/O)NCCF   reaction energy 93 ± 3 kJ/mol, Ea = 270 ± 3 kJ/mol
  C=CF.CP(C)CC(=N)O   reaction energy 135 ± 3 kJ/mol, Ea = 295 ± 3 kJ/mol
  CP(C)C.O=C=NCCF   reaction energy 83 ± 3 kJ/mol, Ea = 364 ± 3 kJ/mol
  C=NC(=O)CP(C)C.CF   reaction energy 152 ± 3 kJ/mol, Ea = 397 ± 3 kJ/mol
  C=CF.CP(C)CC(N)=O   reaction energy 87 ± 3 kJ/mol, Ea = 398 ± 3 kJ/mol
# CNC(=O)CC1CC1
  C/N=C(/O)CC1CC1   reaction energy 59 ± 2 kJ/mol, Ea = 193 ± 2 kJ/mol
  C=CCCC(=O)NC   reaction energy -24 ± 2 kJ/mol, Ea = 287 ± 3 kJ/mol
  CN.O=C=CC1CC1   reaction energy 182 ± 2 kJ/mol, Ea = 313 ± 2 kJ/mol
  CC1CC1.CN=C=O   reaction energy 77 ± 2 kJ/mol, Ea = 363 ± 2 kJ/mol
  C=N.O[C]CC1CC1   reaction energy 397 ± 2 kJ/mol, Ea = 444 ± 2 kJ/mol
# C[Si@@H]1C[C@H](F)CN1
  C=CCN[SiH](C)F   reaction energy -126 ± 2 kJ/mol, Ea = 183 ± 2 kJ/mol
  C[SiH]1C=CCN1.F   reaction energy 53 ± 2 kJ/mol, Ea = 236 ± 2 kJ/mol
  C[SiH]1CC=CN1.F   reaction energy 41 ± 2 kJ/mol, Ea = 251 ± 2 kJ/mol
  C[Si@@H]1CC[C@H](F)N1   reaction energy -35 ± 2 kJ/mol, Ea = 270 ± 2 kJ/mol
  C[Si@@H]1C[C@]1(F)CN   reaction energy 214 ± 2 kJ/mol, Ea = 340 ± 2 kJ/mol
  C=N[SiH](C)CCF   reaction energy 84 ± 2 kJ/mol, Ea = 372 ± 9 kJ/mol
  C.FC1C=[SiH]NC1   reaction energy 228 ± 2 kJ/mol, Ea = 382 ± 2 kJ/mol
  C=[SiH]NCC(C)F   reaction energy 173 ± 2 kJ/mol, Ea = 390 ± 2 kJ/mol
# O=C1NC(=O)C(CF)N1
  O=C1N=C(O)NC1CF   reaction energy 72 ± 3 kJ/mol, Ea = 228 ± 3 kJ/mol
  O=C1NC(O)=NC1CF   reaction energy 65 ± 3 kJ/mol, Ea = 240 ± 3 kJ/mol
  O=C1N=C(O)C(CF)N1   reaction energy 69 ± 3 kJ/mol, Ea = 242 ± 3 kJ/mol
  C=C1NC(=O)NC1=O.F   reaction energy 30 ± 3 kJ/mol, Ea = 270 ± 3 kJ/mol
  NC(=O)C(CF)N=C=O   reaction energy 63 ± 3 kJ/mol, Ea = 343 ± 3 kJ/mol
  O=c1[nH]c(O)c(CF)[nH]1   reaction energy 94 ± 3 kJ/mol, Ea = 346 ± 3 kJ/mol
  NC(CF)C(=O)N=C=O   reaction energy 108 ± 3 kJ/mol, Ea = 368 ± 3 kJ/mol
  O=C1CC(F)NC(=O)N1   reaction energy -35 ± 3 kJ/mol, Ea = 391 ± 3 kJ/mol
  N=C(O)NC(=O)/C=C/F   reaction energy 127 ± 3 kJ/mol, Ea = 394 ± 3 kJ/mol
  O=CNC(=O)/N=C\CF   reaction energy 127 ± 3 kJ/mol, Ea = 498 ± 3 kJ/mol
# C=C/N=C/C(C)(O)CC
  CC[C@@](C)(O)[C@@H]1CC=N1   reaction energy 31 ± 3 kJ/mol, Ea = 168 ± 3 kJ/mol
  C/C=N/[C@@H]1[C@@H](C)[C@]1(C)O   reaction energy 35 ± 3 kJ/mol, Ea = 374 ± 3 kJ/mol
  C.C=C/N=C/C(=O)CC   reaction energy 43 ± 3 kJ/mol, Ea = 397 ± 3 kJ/mol
# COC1=C(Br)C(C)C1
  C=C(OC)/C(Br)=C/C   reaction energy -26 ± 2 kJ/mol, Ea = 147 ± 2 kJ/mol
  C=C(OC)/C(Br)=C\C   reaction energy -14 ± 2 kJ/mol, Ea = 167 ± 2 kJ/mol
  C.COC1=C(Br)C=C1   reaction energy 251 ± 2 kJ/mol, Ea = 424 ± 9 kJ/mol